Computed reactions, easiest found (electronic energies, gas phase; products apart; closed-shell steps only; machine-learned potential)

From CC1=CCC(=N)C(C)(F)O1
→ C=C(F)C(=N)CCC(C)=O: activation energy 2.87 ± 0.03 eV, reaction energy +0.37 ± 0.03 eV
→ CC1=C[C@H]2N[C@H]2[C@](C)(F)O1: activation energy 2.97 ± 0.09 eV, reaction energy +0.67 ± 0.03 eV
→ C=C1O[C@](C)(F)[C@]2(N)C[C@H]12: activation energy 3.18 ± 0.03 eV, reaction energy +0.71 ± 0.03 eV
→ C=C(F)C(=N)C/C=C(/C)O: activation energy 3.24 ± 0.03 eV, reaction energy +0.69 ± 0.03 eV
→ C/C=C(/C)OC(C)(F)C#N: activation energy 4.41 ± 0.03 eV, reaction energy +0.56 ± 0.03 eV
→ C=C[C@H](C)O[C@](C)(F)C#N: activation energy 4.68 ± 0.09 eV, reaction energy +0.70 ± 0.03 eV

From CN(C)COC=N
→ CN(C)CNC=O: activation energy 1.25 ± 0.02 eV, reaction energy -0.62 ± 0.02 eV  ([1,3] shift of a group)
→ C=NC.CNC=O: activation energy 3.93 ± 0.02 eV, reaction energy +0.15 ± 0.02 eV